Calculated reactions, lowest barriers found (gas phase, electronic energies; products apart; closed-shell steps only; from a machine-learned potential)

# FC1(F)OCCO1
- CC=O.O=C(F)F: barrier 308 ± 2 kJ/mol   energy change 34 ± 2 kJ/mol  (loss of acetaldehyde)
- C1CO1.O=C(F)F: barrier 328 ± 2 kJ/mol   energy change 145 ± 2 kJ/mol
- O=C(F)OCCF: barrier 353 ± 2 kJ/mol   energy change -12 ± 2 kJ/mol
- O=CCOC(F)F: barrier 427 ± 9 kJ/mol   energy change 58 ± 2 kJ/mol

# CS(=O)(=O)/C(O)=C/C(=O)CF
- CS(=O)(=O)C(=O)/C=C(\O)CF: barrier 15 ± 3 kJ/mol   energy change -10 ± 3 kJ/mol  ([1,5] hydrogen shift)

# CC(=O)CCC(=O)/C=C(\O)C(C)C
- CC(=O)CCC(=O)CC(=O)C(C)C: barrier 278 ± 2 kJ/mol   energy change 17 ± 2 kJ/mol  ([1,3] hydrogen shift)

# NC/C(O)=C/C(=O)CB(O)O
- NCC(=O)/C=C(\O)CB(O)O: barrier 23 ± 3 kJ/mol   energy change -5 ± 3 kJ/mol  ([1,5] hydrogen shift)
- NCC1(O)CC(=O)CB(O)O1: barrier 235 ± 3 kJ/mol   energy change -24 ± 3 kJ/mol
- CN.O=C=CC(=O)CB(O)O: barrier 422 ± 3 kJ/mol   energy change 102 ± 3 kJ/mol  (loss of methylamine)
- NC=C=CC(=O)CB(O)O.O: barrier 439 ± 3 kJ/mol   energy change 145 ± 3 kJ/mol  (loss of water)